Calculated reaction energies (electronic energies, gas phase; relative to separate molecules; products apart, ions in contact; machine-learned potential)

# FC1C=NNC1.O=C1CCCN1
→ F[C@@H]1CNN[C@@H]1OC1=NCCC1: ΔE 6.4 ± 0.8 kcal/mol
→ O=C1CCCN1[C@@H]1NNC[C@@H]1F: ΔE -9.2 ± 0.8 kcal/mol

* * *

# NCC(Cl)CCO
→ OCCC1C[NH2+]1.[Cl-]: ΔE 44.0 ± 0.5 kcal/mol
→ Cl.N/C=C\CCO: ΔE 14.9 ± 0.5 kcal/mol
→ [NH3+]C[C-](Cl)CCO: ΔE 64.5 ± 0.5 kcal/mol
→ NCC(Cl)CC=O.[H][H]: ΔE 27.3 ± 0.5 kcal/mol
→ C=O.CC(Cl)CN: ΔE 19.5 ± 0.5 kcal/mol
→ C=N.OCCCCl: ΔE 25.4 ± 0.5 kcal/mol

* * *

# CC(=C=C=O)CCO
→ C=C(C)C=C=O.C=O: ΔE 5.5 ± 0.3 kcal/mol
→ CC1(C=C=O)CCO1: ΔE -4.4 ± 0.3 kcal/mol
→ C/C(C=C=O)=C/CO: ΔE -13.3 ± 0.3 kcal/mol
→ C=CO.CC#CC=O: ΔE 23.9 ± 0.3 kcal/mol

* * *

# OCCC1CCC=N1
→ O=CCC1CCCN1: ΔE -0.4 ± 0.6 kcal/mol
→ C1C[C@@H]2CC[C@@H](N2)O1: ΔE -4.5 ± 0.6 kcal/mol
→ C=CC1CCC=N1.O: ΔE 14.6 ± 0.6 kcal/mol
→ C1=CN=CC1.CCO: ΔE 23.2 ± 0.6 kcal/mol
→ OCCC1CC[C]N1: ΔE 35.3 ± 0.6 kcal/mol
→ [C-]#[N+]C(CC)CCO: ΔE 17.0 ± 0.6 kcal/mol
→ CCC1CCOC=N1: ΔE -2.4 ± 0.6 kcal/mol
→ C=O.CC1CCC=N1: ΔE 19.9 ± 0.6 kcal/mol